Computed barriers for different R in [R]c1ccc[nH]1 with hydroxyborane (gas phase, no zero-point energy; reactants and products apart; lowest routes found; from a machine-learned potential, ±0.6 kcal/mol)

R = chloromethyl: BO.ClCc1ccc[nH]1 → OBn1cccc1CCl.[H][H]

| R | barrier (kcal/mol) | reaction energy (kcal/mol) |
|---|---|---|
| amino | 30 | -21 |
| chloromethyl | 31 | -20 |
| aminomethyl | 31 | -19 |
| methyl | 33 | -21 |
| fluoro | 33 | -21 |
| silyl | 33 | -21 |